Calculated start, saddle point and product (gas phase, no zero-point energy; ±0.03 eV)

CC1=C=C(O)N=CPC1 → CC1=CC(=O)N=CPC1 ([1,3] hydrogen shift)

17
reactant, positions in Å
C -0.050 1.336 1.972
C 0.343 0.578 0.745
C 0.256 1.007 -0.502
C 0.145 0.568 -1.754
O 0.905 0.976 -2.798
N -0.844 -0.327 -2.190
C -1.223 -1.246 -1.380
P -0.930 -1.645 0.391
C 0.686 -0.900 0.889
H -0.410 2.329 1.721
H -0.835 0.797 2.507
H 0.799 1.427 2.652
H 1.535 1.621 -2.465
H -1.978 -1.925 -1.779
H -0.573 -2.987 0.127
H 1.512 -1.185 0.244
H 0.903 -1.197 1.915

17
transition state, 1.40 eV above the reactant
C 0.523 1.394 1.904
C 0.321 0.579 0.666
C 0.087 1.159 -0.526
C -0.041 0.517 -1.811
O 0.352 1.387 -2.667
N -0.530 -0.674 -2.329
C -1.034 -1.546 -1.530
P -1.242 -1.572 0.280
C 0.383 -0.924 0.840
H 0.435 2.454 1.684
H -0.215 1.118 2.661
H 1.507 1.196 2.334
H 0.460 2.072 -1.698
H -1.473 -2.413 -2.024
H -1.001 -2.963 0.351
H 1.204 -1.361 0.272
H 0.507 -1.198 1.887

17
product, -1.55 eV relative to the reactant
C 0.291 1.372 1.853
C 0.332 0.615 0.565
C 0.122 1.185 -0.627
C 0.271 0.382 -1.878
O 1.212 0.531 -2.621
N -0.761 -0.516 -2.228
C -1.275 -1.368 -1.431
P -1.007 -1.705 0.351
C 0.608 -0.867 0.636
H 0.029 2.414 1.693
H -0.439 0.928 2.533
H 1.262 1.327 2.349
H -0.049 2.248 -0.730
H -2.092 -1.962 -1.844
H -0.585 -3.040 0.153
H 1.350 -1.171 -0.103
H 0.972 -1.149 1.623

Bond lengths, start to saddle to product (Å; atoms in order): O5-H13 0.96, 1.19, 2.85; C3-H13 2.42, 1.53, 1.08


CC=C=C(Cl)C(=O)OC → C/C=C1\OC(OC)=C1Cl (ring closure (ring of 4))

16
reactant, positions in Å
C -0.572 2.480 -2.070
C -0.437 2.235 -0.596
C -0.632 1.080 -0.025
C -0.798 -0.089 0.543
Cl -2.353 -0.571 1.146
C 0.356 -1.024 0.684
O 1.450 -0.788 0.242
O 0.034 -2.131 1.355
C 1.125 -3.046 1.523
H -1.299 3.270 -2.256
H -0.889 1.580 -2.588
H 0.383 2.804 -2.482
H -0.150 3.070 0.035
H 1.496 -3.369 0.554
H 1.932 -2.568 2.073
H 0.718 -3.880 2.080

16
transition state, 2.06 eV above the reactant
C 0.329 2.188 -1.763
C -0.445 2.054 -0.487
C -0.742 0.915 0.093
C -1.313 -0.001 0.963
Cl -2.840 -0.001 1.721
C -0.318 -0.956 0.816
O 0.472 -0.527 -0.109
O -0.140 -2.075 1.475
C 0.954 -2.886 1.014
H -0.297 2.596 -2.558
H 0.704 1.218 -2.077
H 1.174 2.861 -1.626
H -0.817 2.939 0.018
H 0.886 -3.030 -0.061
H 1.899 -2.411 1.260
H 0.852 -3.828 1.539

16
product, 1.22 eV relative to the reactant
C 0.556 2.190 -1.578
C -0.464 1.914 -0.520
C -0.567 0.764 0.125
C -1.319 0.050 1.147
Cl -2.635 0.405 2.150
C -0.506 -0.998 0.907
O 0.274 -0.397 -0.080
O -0.322 -2.232 1.307
C 0.815 -2.899 0.735
H 0.074 2.465 -2.516
H 1.176 1.315 -1.754
H 1.201 3.020 -1.286
H -1.174 2.683 -0.245
H 0.696 -2.987 -0.342
H 1.725 -2.355 0.965
H 0.832 -3.879 1.197

Bond lengths, start to saddle to product (Å; atoms in order): C3-O7 2.81, 1.90, 1.45


FC1=C=CCN2COCN12 → C#C/C(F)=N\COCN=C

17
reactant, positions in Å
F -1.913 -1.725 -1.234
C -1.354 -1.044 -0.234
C -1.586 -1.252 1.085
C -0.641 -0.902 1.969
C 0.704 -0.550 1.354
N 0.350 0.466 0.368
C 1.413 0.974 -0.483
O 0.729 1.514 -1.602
C -0.548 0.908 -1.671
N -0.478 -0.109 -0.639
H -0.830 -0.691 3.012
H 1.393 -0.089 2.059
H 1.183 -1.417 0.880
H 1.961 1.764 0.022
H 2.088 0.171 -0.809
H -1.317 1.648 -1.443
H -0.716 0.448 -2.641

17
transition state, 0.97 eV above the reactant
F -1.826 -2.540 -0.694
C -1.366 -1.325 -0.362
C -1.407 -0.956 0.959
C -0.453 -0.484 1.707
C 1.001 -0.755 1.112
N 1.214 -0.287 -0.206
C 1.105 1.155 -0.302
O -0.253 1.534 -0.451
C -0.774 0.760 -1.496
N -0.728 -0.673 -1.286
H -0.536 0.064 2.630
H 1.673 -0.217 1.787
H 1.207 -1.821 1.169
H 1.467 1.659 0.596
H 1.671 1.483 -1.178
H -0.212 0.951 -2.411
H -1.815 1.053 -1.626

17
product, -0.93 eV relative to the reactant
F -2.095 -2.562 -0.598
C -1.590 -1.319 -0.497
C -1.518 -0.930 0.882
C -1.525 -0.693 2.062
C 2.158 -0.475 0.893
N 1.463 -0.162 -0.118
C 0.964 1.197 -0.166
O -0.410 1.231 -0.452
C -0.763 0.591 -1.656
N -1.297 -0.739 -1.561
H -1.524 -0.459 3.098
H 2.364 0.221 1.711
H 2.569 -1.476 0.964
H 1.083 1.725 0.784
H 1.524 1.719 -0.950
H 0.098 0.533 -2.323
H -1.535 1.199 -2.127

Changing bonds at start, saddle and product (Å; atoms numbered as listed): C4-C5 1.52, 1.59, 3.87; N6-N10 1.42, 2.26, 3.17